Computed reactant, transition state and product (electronic energies, gas phase; ±0.6 kcal/mol)

C=CCl.O=N[O-] → C=CON=O.[Cl-] (substitution at carbon)

Reactant (Å):
C 0.08 0.49 -1.07
C 1.11 -0.33 -1.01
Cl -0.25 1.45 -2.49
H -0.63 0.63 -0.26
H 1.80 -0.45 -1.84
H 1.23 -0.88 -0.09
O -0.10 -0.83 1.88
N -1.10 -0.05 1.86
O -1.80 -0.02 2.90

Transition state (Å), 31.2 kcal/mol above it:
C 0.10 0.23 -0.58
C 1.17 -0.52 -0.71
Cl 0.07 1.27 -2.65
H -0.77 0.82 -0.42
H 1.73 -0.50 -1.63
H 1.46 -1.15 0.12
O -0.30 -0.38 1.30
N -1.36 0.25 1.66
O -1.76 0.00 2.79

Product (Å), at -10.2 kcal/mol:
C 0.10 -0.03 -0.04
C 1.19 -0.64 -0.50
Cl 0.02 1.49 -3.02
H -0.47 0.69 -0.61
H 1.49 -0.38 -1.50
H 1.73 -1.35 0.10
O -0.35 -0.32 1.25
N -1.50 0.41 1.55
O -1.88 0.17 2.64

Changing bonds at start, saddle and product (Å; atoms numbered as listed): C1–Cl3 1.75, 2.31, 3.34; C1–O7 3.24, 2.01, 1.40


CC/C=C/OP(=O)(OC)OC → C#CCC.COP(=O)(O)OC

Reactant (Å):
C -0.94 1.11 -0.51
C -1.52 -0.06 -0.74
O 0.42 1.35 -0.42
P 1.48 0.27 0.04
O 1.47 -1.00 -0.66
O 2.82 1.08 -0.07
C 3.47 1.17 -1.35
O 1.24 0.21 1.59
C 1.88 -0.82 2.34
C -3.01 -0.20 -0.82
C -3.55 -1.17 0.23
H -1.49 2.03 -0.40
H -0.91 -0.95 -0.86
H 2.91 1.86 -1.99
H 4.46 1.56 -1.16
H 3.52 0.19 -1.81
H 2.95 -0.67 2.35
H 1.48 -0.75 3.35
H 1.65 -1.80 1.91
H -3.48 0.77 -0.70
H -3.28 -0.57 -1.81
H -3.07 -2.15 0.14
H -4.62 -1.31 0.12
H -3.35 -0.80 1.24

Transition state (Å), 54.5 kcal/mol above it:
C -1.38 1.60 -0.42
C -1.65 0.43 -0.76
O 0.49 1.85 0.20
P 1.25 0.59 0.45
O 0.65 -0.62 -0.25
O 2.77 0.72 0.05
C 3.09 0.92 -1.33
O 1.36 0.35 2.00
C 1.98 -0.85 2.47
C -2.80 -0.41 -1.21
C -3.19 -1.41 -0.12
H -1.47 2.64 -0.22
H -0.49 -0.22 -0.54
H 2.58 1.82 -1.70
H 4.16 1.06 -1.38
H 2.79 0.06 -1.92
H 3.06 -0.79 2.33
H 1.75 -0.92 3.53
H 1.59 -1.72 1.95
H -3.65 0.21 -1.47
H -2.50 -0.95 -2.11
H -2.34 -2.06 0.13
H -4.01 -2.04 -0.46
H -3.50 -0.90 0.78

Product (Å), at 17.3 kcal/mol:
C -1.84 1.52 -0.74
C -2.41 0.50 -1.08
O 0.92 2.32 0.47
P 1.45 0.98 0.67
O 0.63 -0.16 -0.06
O 2.92 0.70 0.19
C 3.24 1.00 -1.17
O 1.53 0.57 2.18
C 2.00 -0.73 2.55
C -3.11 -0.73 -1.44
C -3.21 -1.70 -0.27
H -1.28 2.37 -0.43
H -0.25 0.15 -0.32
H 3.00 2.03 -1.40
H 4.31 0.83 -1.28
H 2.69 0.33 -1.84
H 3.06 -0.82 2.33
H 1.83 -0.82 3.62
H 1.44 -1.50 2.02
H -4.11 -0.46 -1.79
H -2.59 -1.19 -2.28
H -2.21 -1.97 0.09
H -3.72 -2.61 -0.57
H -3.75 -1.25 0.56

Changing bonds at start, saddle and product (Å; atoms numbered as listed): C1–O3 1.39, 1.98, 3.12; C2–H13 1.08, 1.34, 2.31; O5–H13 2.39, 1.24, 0.97